Partners for O=C/C=C/Br: lowest calculated barriers found (electronic energies, gas phase; relative to separate molecules)

| partner | products | barrier (kcal/mol) | reaction energy (kcal/mol) |
|---|---|---|---|
| hydrazine | NNC(Br)/C=C\O | 13.5 ± 0.5 | -21.6 ± 0.5 |
| trimethylphosphine | CP(C)CC(Br)/C=C\O | 49.5 ± 0.6 | -16.4 ± 0.6 |
| pyridine | O=C[C@H]1[C@H](Br)[C@H]2C=C[C@@H]1N=C2 | 28.2 ± 0.8 | -5.3 ± 0.8 |
| hydrogen bromide | O/C=C\C(Br)Br | 8.7 ± 0.4 | -9.2 ± 0.5 |
| ozone | O=C[C@H]1OOO[C@@H]1Br | 7.0 ± 1.1 | -50.1 ± 1.0 |
| 1,3-butadiene | O=C[C@H]1CC=CC[C@@H]1Br | 17.1 ± 0.6 | -44.9 ± 0.6 |